Isomers by computed energy, kJ/mol (electronic energies, gas phase; best shapes found; ±3 kJ/mol)

Cc1cn2cccc2s1  0
CC#CN1CC=CC1=S  172
C=CC1S/C1=N\C#CC  303
CC#C[N+]1=CCC=C1[S-]  314